Calculated reactions and barriers (gas phase, electronic energies; relative to separate molecules; machine-learned potential, ±0.8 kcal/mol)

C1N2C(=[O:1])[NH:2]N12.CC1(Br)C[N:4]=[CH:3]1>>C[C@@]1(Br)C[NH:4][C@H:3]1[O:1]C1=[N:2]N2CN12
broken N2–H5; formed O1–C3, H5–N4
Ea = 23 kcal/mol; reaction energy -1 kcal/mol